Easiest reactions found, calculated (gas phase, no zero-point energy; products apart; closed-shell steps only; from a machine-learned potential)

reaction, barrier, reaction energy (kcal/mol)
[BH3-][NH+]1CC1S>>BNCCS  40.8 ± 0.4  -46.1 ± 0.4
[BH3-][NH+]1CC1S>>BNC[CH-][SH2+]  42.5 ± 2.0  16.3 ± 0.4
[BH3-][NH+]1CC1S>>BN1CC1S.[H][H]  46.5 ± 0.4  10.2 ± 0.4
[BH3-][NH+]1CC1S>>[BH3-]/[NH+]=C/CS  53.8 ± 2.0  -15.9 ± 0.3
[BH3-][NH+]1CC1S>>BNC(C)S  56.8 ± 0.5  -46.8 ± 0.4
[BH3-][NH+]1CC1S>>BNC[C]S.[H][H]  61.8 ± 0.4  34.5 ± 0.3
[BH3-][NH+]1CC1S>>S.[BH3-][N+]1=CC1  68.3 ± 0.4  38.3 ± 0.4
CCCN/C(C)=C(\C)C=S>>CCCN1[C@@H](C)[C@]1(C)C=S  76.2 ± 0.7  21.4 ± 0.7